Isomers by computed energy, eV (gas phase, electronic energies; best shapes found; ±0.016 eV)

C=C=C(C=O)CCC=O < O=CC=C=C1CCCO1 < C#CC1(C=O)CCCO1 < O=CC1=C=COCCC1 < C#CC(O)(C=O)CC=C < C#C/C(=C/O)OCC=C
0.00, 0.11, 0.45, 0.66, 0.77, 1.38